Computed reactant, transition state and product (gas phase, electronic energies; from a machine-learned potential, ±1.4 kcal/mol)

CC#CO/C(C)=C1/CN1C → C=C1O/C(=C/C)C12CN2C

21
reactant, positions in Å
C 3.309 -2.147 -0.267
C 2.227 -1.388 0.358
C 1.344 -0.754 0.874
O 0.413 -0.040 1.463
C -0.872 -0.191 0.893
C -1.477 -1.544 0.994
C -1.428 0.899 0.400
C -2.437 1.600 -0.367
N -1.180 2.236 0.118
C -0.145 2.498 -0.878
H 3.029 -2.451 -1.274
H 4.212 -1.543 -0.339
H 3.543 -3.043 0.304
H -0.857 -2.281 0.484
H -2.463 -1.538 0.535
H -1.570 -1.844 2.038
H -3.340 1.967 0.098
H -2.500 1.372 -1.426
H -0.144 1.741 -1.669
H 0.823 2.485 -0.383
H -0.309 3.481 -1.314

21
transition state, 54.0 kcal/mol above the reactant
C 2.470 -2.263 -0.433
C 1.487 -1.522 0.403
C 1.484 -0.415 1.080
O 0.474 0.209 1.677
C -0.806 -0.098 1.070
C -1.183 -1.461 1.038
C -1.374 0.954 0.480
C -2.326 1.595 -0.405
N -1.099 2.253 0.133
C 0.039 2.481 -0.753
H 2.063 -2.453 -1.425
H 3.381 -1.681 -0.546
H 2.726 -3.224 0.011
H 0.366 -1.912 0.498
H -1.852 -1.799 0.262
H -1.102 -2.056 1.938
H -3.256 2.005 -0.040
H -2.312 1.281 -1.445
H 0.113 1.702 -1.519
H 0.946 2.465 -0.152
H -0.063 3.454 -1.226

21
product, -30.9 kcal/mol relative to the reactant
C 1.822 -1.275 -1.510
C 1.222 -1.678 -0.199
C 0.231 -1.063 0.429
O -0.379 -1.529 1.611
C -1.313 -0.491 1.588
C -2.297 -0.257 2.439
C -0.715 0.102 0.360
C -1.295 0.818 -0.799
N -0.484 1.522 0.183
C 0.849 1.937 -0.223
H 1.907 -2.143 -2.163
H 1.217 -0.535 -2.025
H 2.826 -0.864 -1.385
H 1.601 -2.574 0.278
H -2.927 0.604 2.288
H -2.463 -0.903 3.287
H -2.349 1.059 -0.801
H -0.853 0.608 -1.766
H 1.294 1.286 -0.980
H 1.496 1.944 0.653
H 0.788 2.948 -0.620

Bond lengths, start to saddle to product (Å; atoms in order): C6–H14 1.09, 1.70, 5.02; C2–H14 3.21, 1.19, 1.08; C3–C7 3.26, 3.22, 1.50


C[C@@]12C[C@@H]1N[C@@H]2F → CC1=CN=CC1.F (loss of hydrogen fluoride)

15
reactant, positions in Å
C -0.504 0.169 1.731
C -0.211 0.114 0.268
C -0.245 1.318 -0.641
C 0.998 0.506 -0.568
N 0.799 -0.642 -1.482
C -0.240 -1.142 -0.574
F -1.420 -1.449 -1.208
H -0.024 -0.651 2.264
H -1.577 0.111 1.914
H -0.144 1.104 2.159
H -0.231 2.254 -0.101
H -0.815 1.301 -1.560
H 1.974 0.859 -0.277
H 1.592 -1.268 -1.507
H 0.058 -2.031 -0.017

15
transition state, 31.8 kcal/mol above the reactant
C -1.216 0.087 1.580
C -0.246 0.095 0.463
C 0.158 1.299 -0.334
C 1.323 0.631 -0.992
N 0.945 -0.657 -1.385
C 0.117 -1.136 -0.294
F -1.012 -1.796 -0.769
H -1.206 -0.857 2.122
H -2.236 0.242 1.209
H -1.006 0.894 2.282
H 0.456 2.135 0.298
H -0.619 1.660 -1.028
H 2.193 1.097 -1.427
H 1.705 -1.273 -1.629
H 0.655 -1.872 0.307

15
product, -38.5 kcal/mol relative to the reactant
C -0.603 0.287 2.223
C -0.205 0.160 0.795
C 0.046 1.316 -0.128
C 0.393 0.604 -1.395
N 0.361 -0.676 -1.270
C -0.008 -0.956 0.077
F 0.879 -2.380 -3.207
H -0.726 -0.693 2.678
H -1.545 0.828 2.321
H 0.146 0.836 2.794
H 0.862 1.962 0.207
H -0.833 1.954 -0.257
H 0.650 1.073 -2.334
H 0.689 -1.778 -2.497
H -0.096 -1.983 0.392

Changing bonds at start, saddle and product (Å; atoms numbered as listed): C2–C4 1.52, 2.21, 2.31; N5–H14 1.01, 1.01, 1.68; C6–F7 1.37, 1.39, 3.69; F7–H14 3.03, 2.90, 0.95